Loss of hydrogen bromide: 4 computed examples (gas phase, no zero-point energy; relative to the pair in contact; products in contact; ±0.5 kcal/mol)

reaction energy, barrier in kcal/mol
N=CBr.[Br-] → Br.C#N.[Br-]: -9.5, 7.4
N=COC(F)(F)F.[Br-] → Br.C#N.[O-]C(F)(F)F: 1.5, 22.6
CS(=O)(=O)C=N.[Br-] → Br.C#N.CS(=O)[O-]: 12.0, 31.2
CSC=N.[Br-] → Br.C#N.C[S-]: 23.9, 38.5